Retro-[4+2] cycloaddition: 6 computed examples (gas phase, no zero-point energy; products apart; closed-shell steps only)

barrier, reaction energy in kcal/mol
CC1=C(C)OCON1>>C=O.CC(=N)C(C)=O  17 ± 1  -24 ± 1
FC1(F)PN2CN1C=N2>>C1=NCN=N1.FC(F)=P  45 ± 2  22 ± 1
C#CC1OCNN=C1C>>C#C/C=C(/C)N=N.C=O  47 ± 1  28 ± 1
CC1=CC(=C=O)COC1C>>C/C=C(/C)C=C=C=O.C=O  57 ± 1  45 ± 1
C[C@H]1N=C[C@H](F)CO1>>C/C=N/C=C/F.C=O  71 ± 1  34 ± 1
C=C1CNC=CO1>>C=C=C.N=CC=O  71 ± 1  35 ± 1